Calculated reactions (gas phase, electronic energies; relative to separate molecules; from a machine-learned potential, ±0.03 eV)

Reactions of CC(=S)C(O)Cl.CC1=C(O)C1Br
→ C=C(S[C@]1(C)[C@@H](Br)[C@H]1O)[C@H](O)Cl: barrier 0.94 eV  (addition)

Reactions of C=CC(S)CO.FCNN=S
→ OCC(S)CCS/N=N/CF: barrier 1.07 eV  (addition)
→ C[C@H](S/N=N/CF)[C@@H](S)CO: barrier 1.09 eV  (addition)
→ OCC(S)CCS/N=N\CF: barrier 1.81 eV  (addition)

Reactions of C=N/C(O)=N/C.C=NC[SiH3]
→ C=NC(=O)N(C)CNC[SiH3]: barrier 0.67 eV  (addition)